Computed reactions, easiest found (gas phase, electronic energies; reactants and products apart; closed-shell steps only; from a machine-learned potential, ±0.7 kcal/mol)

# CCC/C(C#N)=C(\O)CF

| product | barrier (kcal/mol) | reaction energy (kcal/mol) | kind |
|---|---|---|---|
| C=C.C=C(C#N)C(O)CF | 64.0 | 35.8 | loss of ethylene |
| CCCC(C#N)C(=O)CF | 65.3 | -1.9 | [1,3] hydrogen shift |
| C=C(C#N)C(=O)CF.CC | 70.8 | 21.2 | loss of ethane |
| CCCC(=C=CF)C#N.O | 92.7 | 36.8 | loss of water |


# C[C@H]1C=C=CC[C@@]1(C)SP

| product | barrier (kcal/mol) | reaction energy (kcal/mol) | kind |
|---|---|---|---|
| C[C@H]1C=C[C@@H]2C[C@@]1(C)SP2 | 32.5 | -66.5 |  |


# C=C(C)CN=C=O.N

| product | barrier (kcal/mol) | reaction energy (kcal/mol) | kind |
|---|---|---|---|
| C=C(C)C/N=C(/N)O | 35.6 | -4.8 | addition |
| C=C(C)C/N=C(\N)O | 38.6 | -6.2 | addition |
| CC(C)(N)CN=C=O | 54.8 | -18.8 | addition |
| CC(CN)CN=C=O | 56.4 | -13.8 | addition |